Easiest reactions found, calculated (gas phase, no zero-point energy; relative to the pair in contact; products in contact; closed-shell steps only; machine-learned potential, ±0.6 kcal/mol)

From C#C/C=C\O.[Cl-]
1. C=C(Cl)/C=C\[O-]; barrier 19 kcal/mol, energy change -7 kcal/mol  (addition)
2. C#C/C=[C-]/Cl.O; barrier 77 kcal/mol, energy change 42 kcal/mol
3. C#C.[O-]/C=C/Cl; barrier 77 kcal/mol, energy change 35 kcal/mol

From NC(=O)/C=C\O.[Cl-]
1. NC=O.[O-]/C=C\Cl; barrier 110 kcal/mol, energy change 42 kcal/mol

From CC(=O)N/C=C/O.[C-]#N
1. C#N.CC(=O)N/C=C/[O-]; barrier 1 kcal/mol, energy change 0 kcal/mol  (hydrogen transfer between molecules)
2. CC1=NCC(O)O1.[C-]#N; barrier 52 kcal/mol, energy change 8 kcal/mol

From CS(=O)(=O)/C=C\O.[C-]#N
1. CS(=O)([O-])=CC(O)C#N; barrier 13 kcal/mol, energy change -2 kcal/mol  (addition)
2. C#N.C=S(=O)([O-])/C=C\O; barrier 17 kcal/mol, energy change 16 kcal/mol  (hydrogen transfer between molecules)
3. CS(=O)(=O)C(C#N)[CH-]O; barrier 40 kcal/mol, energy change 36 kcal/mol  (addition)
4. CS(=O)[O-].N#C/C=C/O; barrier 52 kcal/mol, energy change -27 kcal/mol  (substitution at carbon)
5. CS(=O)/C=C\O.N#C[O-]; barrier 69 kcal/mol, energy change -16 kcal/mol  (substitution at oxygen)

From CP(C)/C=C/O.[C-]#N
1. C#N.CP(C)/C=C/[O-]; barrier 1 kcal/mol, energy change 1 kcal/mol  (hydrogen transfer between molecules)
2. CP(C)[CH-]C(O)C#N; barrier 37 kcal/mol, energy change 21 kcal/mol  (addition)

From O/C=C\c1ccco1.[C-]#N
1. C#N.[O-]/C=C\c1ccco1; barrier 1 kcal/mol, energy change 0 kcal/mol  (hydrogen transfer between molecules)

From COC(=O)/C=C/O.[C-]#N
1. C#N.CO/C([O-])=C\C=O; barrier 1 kcal/mol, energy change -3 kcal/mol  (hydrogen transfer between molecules)

From CC(=O)O/C=C/O.[C-]#N
1. CC([O-])(C#N)O/C=C/O; barrier 9 kcal/mol, energy change 2 kcal/mol  (addition)
2. C#N.CC(=O)O/[C-]=C/O; barrier 24 kcal/mol, energy change 23 kcal/mol  (hydrogen transfer between molecules)
3. CC(=O)O[CH-]C(O)C#N; barrier 25 kcal/mol, energy change 9 kcal/mol  (addition)
4. CC(=O)[O-].N#C/C=C\O; barrier 33 kcal/mol, energy change -35 kcal/mol  (substitution at carbon)